Lowest calculated barriers found (gas phase, electronic energies; relative to the pair in contact; products in contact)

reaction, barrier, reaction energy (kJ/mol)
C[O-].ClC/C=C/C1CO1 -> C=C=CC1CO1.CO.[Cl-] | 18 ± 3 | -95 ± 3
C[O-].ClC/C=C/C1CO1 -> CO.ClC/C=[C-]/C1CO1 | 23 ± 3 | 18 ± 3
C[O-].ClC/C=C/C1CO1 -> COC(/C=C\C[O-])CCl | 30 ± 3 | -93 ± 3
C[O-].ClC/C=C/C1CO1 -> CO.Cl[CH-]/C=C/C1CO1 | 35 ± 3 | -5 ± 3
C[O-].ClC/C=C/C1CO1 -> COCC([O-])/C=C/CCl | 51 ± 3 | -98 ± 3
C[O-].ClC/C=C/C1CO1 -> CO.[O-]/C=C/C=C/CCl | 154 ± 9 | -223 ± 3
CS(=O)(=O)/C=C/CCl.C[O-] -> CO.CS(=O)([O-])=C=CCCl | 2 ± 3 | -22 ± 3
CS(=O)(=O)/C=C/CCl.C[O-] -> C=S(=O)([O-])/C=C/CCl.CO | 28 ± 3 | -4 ± 3